Lowest calculated barriers found (gas phase, no zero-point energy; reactants and products apart; closed-shell steps only; from a machine-learned potential)

{
 "reactant": "N[C@]12SCC[C@@H]1OCS2",
 "reactions_kcal_mol": [
  {
   "product": "N=C1SCCC1OCS",
   "barrier": 31,
   "reaction_energy": 1,
   "error": 1
  },
  {
   "product": "N=C1SCOC1CCS",
   "barrier": 37,
   "reaction_energy": -1,
   "error": 1
  },
  {
   "product": "[S-][C@@]12[NH2+]CC[C@@H]1OCS2",
   "barrier": 61,
   "reaction_energy": 11,
   "error": 1,
   "type": "[1,3] shift of a group"
  },
  {
   "product": "[NH3+][C-]1SCOC1CC=S",
   "barrier": 72,
   "reaction_energy": 58,
   "error": 1
  }
 ]
}

{
 "reactant": "N=C=C(Br)C(O)(Cl)Br",
 "reactions_kcal_mol": [
  {
   "product": "Br.N=C=C(Br)C(=O)Cl",
   "barrier": 23,
   "reaction_energy": -5,
   "error": 1,
   "type": "loss of hydrogen bromide"
  },
  {
   "product": "N=C(Br)/C(Br)=C(/O)Cl",
   "barrier": 25,
   "reaction_energy": -14,
   "error": 1,
   "type": "[1,3] shift of a group"
  },
  {
   "product": "Br.N#C/C(Br)=C(/O)Cl",
   "barrier": 25,
   "reaction_energy": -11,
   "error": 1,
   "type": "loss of hydrogen bromide"
  },
  {
   "product": "N=C(Cl)/C(Br)=C(/O)Br",
   "barrier": 31,
   "reaction_energy": -15,
   "error": 1,
   "type": "[1,3] shift of a group"
  },
  {
   "product": "Cl.N#C/C(Br)=C(/O)Br",
   "barrier": 31,
   "reaction_energy": -12,
   "error": 1,
   "type": "loss of hydrogen chloride"
  }
 ]
}

{
 "reactant": "C/C(N)=C(\\S)Br.C/N=C/CCl",
 "reactions_kcal_mol": [
  {
   "product": "CN[C@H](CCl)[C@](C)(N)C(=S)Br",
   "barrier": 7,
   "reaction_energy": -12,
   "error": 1,
   "type": "addition"
  },
  {
   "product": "CN(CCCl)C(C)(N)C(=S)Br",
   "barrier": 23,
   "reaction_energy": -9,
   "error": 1,
   "type": "addition"
  },
  {
   "product": "CN[C@H](CCl)[C@@](S)(Br)C(C)=N",
   "barrier": 26,
   "reaction_energy": -16,
   "error": 1,
   "type": "addition"
  }
 ]
}

{
 "reactant": "C[C@H]1[C@@H](N)CCN1O",
 "reactions_kcal_mol": [
  {
   "product": "C[C@@H]1N=CC[C@@H]1N.O",
   "barrier": 58,
   "reaction_energy": -25,
   "error": 1,
   "type": "loss of water"
  },
  {
   "product": "C[C@@]1(O)NCC[C@@H]1N",
   "barrier": 70,
   "reaction_energy": -38,
   "error": 1
  },
  {
   "product": "CC1C=CCN1O.N",
   "barrier": 70,
   "reaction_energy": 16,
   "error": 1,
   "type": "loss of ammonia"
  },
  {
   "product": "CN1CC[C@H](N)[C@H]1O",
   "barrier": 84,
   "reaction_energy": -28,
   "error": 1
  },
  {
   "product": "CC[C@H](N)[C@H](C)N=O",
   "barrier": 103,
   "reaction_energy": 16,
   "error": 1
  }
 ]
}

{
 "reactant": "C[SiH2]/C=C\\C1=CO1",
 "reactions_kcal_mol": [
  {
   "product": "C[SiH]1C=CC(=O)C1",
   "barrier": 4,
   "reaction_energy": -98,
   "error": 1
  }
 ]
}

{
 "reactant": "C1CCC(C2CCC2)CC1",
 "reactions_kcal_mol": [
  {
   "product": "C=C.C=CC1CCCCC1",
   "barrier": 70,
   "reaction_energy": 23,
   "error": 2,
   "type": "retro-[2+2] cycloaddition"
  }
 ]
}